Computed reactions and their energies (gas phase, electronic energies; products apart; machine-learned potential, ±3 kJ/mol)

O=C(O)[NH:1]C(NCCl)=[S:2] → O=C(O)/[N:1]=C(\NCCl)[SH:2] ([1,3] hydrogen shift): broken N1–H3; formed S2–H3; ΔE = 64 kJ/mol

O=C(O)NC(=[S:1])[NH:2][CH2:3][Cl:4] → O=C(O)NC1=[N:2][CH2:3][S:1]1.[ClH:4] (loss of hydrogen chloride): broken N2–H5, C3–Cl4; formed S1–C3, Cl4–H5; ΔE = 148 kJ/mol

O=[C:3]([NH:1]C(NCCl)=[S:2])[OH:4] → ClCNC(=[NH:1])[SH:2].O=[C:3]=[O:4] (loss of carbon dioxide): broken N1–C3, O4–H5; formed S2–H5; ΔE = 59 kJ/mol

O=C(O)NC(=[S:1])[NH:2]CCl → O=C(O)N/C([SH:1])=[N:2]\CCl ([1,3] hydrogen shift): broken N2–H3; formed S1–H3; ΔE = 89 kJ/mol

O=C(O)NC(=S)[NH:1][CH2:2][Cl:3] → O=C(O)NC(=S)[N:1]=[CH2:2].[ClH:3] (loss of hydrogen chloride): broken N1–H4, C2–Cl3; formed Cl3–H4; ΔE = 135 kJ/mol

O=C(O)[NH:1][C:2](=S)[NH:3]CCl → O=C(O)[NH2:1].S=[C:2]=[N:3]CCl (fragmentation): broken N1–C2, N3–H4; formed N1–H4; ΔE = 92 kJ/mol

* * *

CC(/C(C)=C\[OH:2])=[NH:1] → C/C(C=[O:2])=C(\C)[NH2:1] ([1,5] hydrogen shift): broken O2–H3; formed N1–H3; ΔE = -18 kJ/mol

CC(=N)/[C:1](C)=C\[OH:2] → CC(=N)[CH:1](C)C=[O:2] ([1,3] hydrogen shift): broken O2–H3; formed C1–H3; ΔE = 19 kJ/mol

C/C(=C/[OH:3])[C:2](=N)[CH3:1] → CC(C=[O:3])=[C:2]=N.[CH4:1] (loss of methane): broken C1–C2, O3–H4; formed C1–H4; ΔE = 116 kJ/mol

C/[C:2](C(=N)[CH3:1])=[CH:3]/O → C[C:2]1([CH2:3]O)C(=N)[CH2:1]1 (rearrangement): broken C1–H4; formed C1–C2, C3–H4; ΔE = 155 kJ/mol

C/C(=C/O)[C:2]([CH3:1])=[NH:3] → C/C(=C/O)[C:2]#[N:3].[CH4:1] (loss of methane): broken C1–C2, N3–H4; formed C1–H4; ΔE = 47 kJ/mol